Calculated barriers (electronic energies, gas phase; machine-learned potential)

Reactions of C=CC=C=C=CO

| product | barrier (eV) |
|---|---|
| OC=C=C1C=CC1 | 1.67 ± 0.01 |
| OC1C#CC=CC1 | 2.18 ± 0.02 |
| C=CC=C=CC=O | 2.19 ± 0.02 |
| C=CCC#CC=O | 2.19 ± 0.01 |
| C#C/C(O)=C/C=C | 3.02 ± 0.01 |


Reactions of C=NCC(C)/C=N/CO

| product | barrier (eV) |
|---|---|
| C=NCN(/C=C/C)CO | 1.76 ± 0.03 |
| C=NCC(C)C=N.C=O | 2.00 ± 0.03 |
| CC1=CN(CO)CNC1 | 2.23 ± 0.03 |
| CC1C=NCN(CO)C1 | 2.44 ± 0.03 |
| C=[NH+]C/C(C)=C/[N-]CO | 2.56 ± 0.03 |
| C=NC/C(C)=C\NCO | 3.04 ± 0.03 |
| C=N/C=C/C.C=NCO | 3.33 ± 0.09 |


Reactions of C[Si@@]1(O)C[C@H]1S

| product | barrier (eV) |
|---|---|
| C=C[Si](C)(O)S | 2.21 ± 0.02 |
| C[Si](C)(O)C=S | 2.58 ± 0.02 |